Lowest calculated barriers found (gas phase, no zero-point energy; machine-learned potential, ±2 kJ/mol)

O=CCCC(=O)CF

| product | barrier (kJ/mol) | reaction energy (kJ/mol) | kind |
|---|---|---|---|
| OC1(CF)CC=CO1 | 189 | +16 |  |
| OC1CC=C(CF)O1 | 190 | +21 |  |
| OC1CC/C(=C\F)O1 | 208 | +36 |  |
| OC1CC/C(=C/F)O1 | 216 | +27 |  |
| O=C1CCC(CF)O1 | 251 | -76 |  |
| O=CCC/C(O)=C\F | 295 | +47 | [1,3] hydrogen shift |
| O=CC/C=C(/O)CF | 302 | +53 | [1,3] hydrogen shift |
| O=CC/C=C(\O)CF | 321 | +38 | [1,3] hydrogen shift |
| O=C1CC[C@H](O)[C@H]1F | 367 | -22 |  |